Calculated start, saddle point and product (electronic energies, gas phase; from a machine-learned potential, ±3 kJ/mol)

C=C1NCOC1(CC)NO → CCC1=C(C)NCO1.N=O

Reactant (Å):
C -1.3 0.5 1.9
C -1.1 0.6 0.6
N -1.8 1.4 -0.3
C -1.3 1.0 -1.6
O 0.0 0.6 -1.4
C 0.1 0.0 -0.1
C 1.4 0.2 0.5
C 2.6 -0.4 -0.4
N -0.3 -1.4 -0.4
O -0.1 -2.2 0.7
H -2.2 1.0 2.4
H -0.7 -0.1 2.5
H -2.8 1.4 -0.2
H -1.3 1.9 -2.3
H -1.9 0.2 -2.1
H 1.4 -0.3 1.5
H 1.6 1.3 0.6
H 3.5 -0.2 0.1
H 2.5 -1.5 -0.4
H 2.5 -0.0 -1.4
H 0.4 -1.7 -1.1
H -1.0 -2.4 1.0

Transition state (Å), 195 kJ/mol above it:
C -1.3 0.2 1.9
C -1.0 0.7 0.5
N -1.8 1.3 -0.3
C -1.3 1.1 -1.7
O 0.1 0.7 -1.5
C 0.2 0.2 -0.2
C 1.5 0.1 0.4
C 2.5 -0.6 -0.5
N -0.5 -1.5 -0.3
O -0.4 -2.2 0.8
H -2.3 0.5 2.2
H -0.5 0.5 2.6
H -2.8 1.3 -0.1
H -1.3 2.0 -2.2
H -1.8 0.3 -2.2
H 1.4 -0.5 1.3
H 1.9 1.1 0.6
H 3.5 -0.6 -0.1
H 2.3 -1.7 -0.6
H 2.6 -0.2 -1.5
H 0.3 -1.7 -0.9
H -1.1 -0.9 1.8

Product (Å), at 121 kJ/mol:
C -1.2 0.2 1.9
C -0.9 0.6 0.5
N -1.9 1.1 -0.4
C -1.2 1.2 -1.7
O 0.2 1.2 -1.3
C 0.3 0.7 -0.0
C 1.7 0.5 0.5
C 2.4 -0.6 -0.3
N -0.9 -2.1 -0.6
O -0.7 -2.9 0.2
H -1.8 1.0 2.4
H -0.4 -0.1 2.5
H -2.6 0.4 -0.4
H -1.4 2.1 -2.2
H -1.4 0.3 -2.3
H 1.7 0.3 1.5
H 2.3 1.4 0.3
H 3.5 -0.7 0.0
H 2.0 -1.6 -0.0
H 2.4 -0.5 -1.3
H -0.0 -1.8 -1.1
H -1.9 -0.7 1.9

Changing bonds at start, saddle and product (Å; atoms numbered as listed): C6–N9 1.48, 1.78, 3.12; O10–H22 0.96, 1.71, 2.99; C1–H22 3.05, 1.15, 1.09